Calculated start, saddle point and product (gas phase, electronic energies; ±0.5 kcal/mol)

C[C@H]1C=CN[C@@H]1S → C[C@H]1CC=[NH+][C@@H]1[S-] ([1,4] hydrogen shift)

16
reactant, positions in Å
C -0.937 0.489 -1.659
C -0.622 -0.330 -0.408
C 0.737 -0.979 -0.504
C 1.610 -0.247 0.198
N 1.002 0.855 0.818
C -0.430 0.575 0.826
S -0.979 -0.223 2.382
H -0.980 -0.158 -2.535
H -0.160 1.235 -1.826
H -1.897 0.997 -1.564
H -1.425 -1.044 -0.226
H 0.980 -1.820 -1.131
H 2.676 -0.383 0.286
H 1.377 1.120 1.715
H -1.013 1.492 0.770
H -0.270 -1.342 2.184

16
transition state, 31 kcal/mol above the reactant
C -0.757 0.469 -1.661
C -0.742 -0.286 -0.341
C 0.527 -1.120 -0.108
C 1.489 -0.180 0.305
N 0.879 0.864 0.841
C -0.588 0.591 0.912
S -0.867 -0.484 2.344
H -0.777 -0.226 -2.500
H 0.125 1.101 -1.767
H -1.642 1.101 -1.727
H -1.634 -0.895 -0.225
H 0.791 -1.970 -0.720
H 2.556 -0.310 0.401
H 1.331 1.461 1.515
H -1.155 1.516 0.922
H 0.133 -1.396 1.136

16
product, 18 kcal/mol relative to the reactant
C -0.918 0.383 -1.566
C -0.727 -0.343 -0.241
C 0.599 -1.122 -0.226
C 1.535 -0.192 0.459
N 0.898 0.780 1.002
C -0.593 0.647 0.937
S -1.043 0.099 2.562
H -0.992 -0.325 -2.391
H -0.079 1.052 -1.773
H -1.827 0.982 -1.550
H -1.565 -1.002 -0.037
H 0.944 -1.410 -1.219
H 2.592 -0.339 0.628
H 1.302 1.421 1.674
H -0.995 1.629 0.682
H 0.540 -2.025 0.389

Bond lengths, start to saddle to product (Å; atoms in order): S7–H16 1.34, 1.81, 3.43; C3–H16 2.89, 1.33, 1.09